Easiest calculated reactions found for C#C/C=C/C(=O)OC, by partner (gas phase, electronic energies; relative to separate molecules; closed-shell steps only; ±0.7 kcal/mol)

| partner | products | barrier (kcal/mol) | reaction energy (kcal/mol) |
|---|---|---|---|
| formaldehyde oxide | C#C[C@H]1OOC[C@@H]1C(=O)OC | -2 | -59 |
| trimethylamine | C#C[C@H]([C@H](C)C(=O)OC)N(C)C | 68 | -21 |
| methanethiol | C#C/C=C/C(O)(OC)SC | 40 | 7 |
| hydroxylamine | C=C=CC(ON)C(=O)OC | 59 | -12 |
| vinyl alcohol | C#CC(CC(=O)OC)OC=C | 52 | -10 |
| pyrrole | COC(=O)C=C=C=CC1CC=CN1 | 44 | 8 |
| phenol | C#C[C@H]1[C@@H]2C=C[C@@](O)(C=C2)[C@@H]1C(=O)OC | 33 | 5 |
| imidazole | COC(=O)[C@H]1C=C=C[C@H]2NC=CN21 | 42 | 25 |
| hydrogen cyanide | COC(=O)C1C=C=CC=N1 | 33 | 7 |
| hydrogen sulfide | C#CC(S)/C=C(\O)OC | 29 | 9 |
| cyclopentadiene | COC(=O)[C@H]1C=C=C[C@H]2CC=C[C@H]21 | 25 | -13 |
| phosphaethene | COC(=O)C1C=C=CCP1 | 13 | -27 |